Calculated reactions, lowest barriers found (gas phase, electronic energies; reactants and products apart; ±0.02 eV)

reaction, barrier, reaction energy (eV)
C[C@@]12OC[C@]1(Cl)O2 -> CC1(Cl)OCC1=O | 0.60 | -1.17
C[C@@]12OC[C@]1(Cl)O2 -> CC(=O)C1(Cl)CO1 | 1.86 | -0.90
C[C@@]12OC[C@]1(Cl)O2 -> C=C(Cl)OC(C)=O | 2.09 | -1.82
CCC(/N=C/N)[SiH2]C -> CCC(NC=N)[SiH2]C | 2.08 | +0.01
CCC(/N=C/N)[SiH2]C -> CCC(NC=[NH2+])[SiH-]C | 2.65 | +1.91
CCC(/N=C/N)[SiH2]C -> C=C.C[SiH2]/C=N/CN | 2.86 | +1.64
CCC(/N=C/N)[SiH2]C -> CC[C@@H]1N(CN)[Si@@H]1C | 2.99 | +0.58
CCC(/N=C/N)[SiH2]C -> C/C=C/[SiH2]C.N=CN | 3.17 | +0.66
BC#CC#CC.BC(C)CCC -> BC=C=C=C(C)BC(C)CCC | 1.43 | -1.41